Computed reactions, easiest found (gas phase, no zero-point energy; reactants and products apart)

product, barrier, reaction energy (kJ/mol)

C[C@H]1C2=C(Cl)[C@]21C
CC1=C(Cl)[C@@H]2C[C@H]12	134 ± 2	-127 ± 2

---

C=C(S)SC.CB/C=C(\N)O
CBCC(N)=O.CSC(C)=S	50 ± 3	-86 ± 3
CSC(C)(S)C1[BH-](C)[NH+]=C1O	153 ± 3	-114 ± 3
CB/C=C(/O)NCC(S)SC	240 ± 3	-64 ± 3
CB/C=C(\N)OCC(S)SC	242 ± 3	-41 ± 3

---

C[C@H]([C@H](O)S)[C@H](C)Cl
C[C@H](Cl)[C@H](C)C=S.O	176 ± 2	51 ± 2
C[C@H](Cl)[C@H](C)C=O.S	200 ± 2	47 ± 2
C/C=C(\C)C(O)S.Cl	240 ± 2	82 ± 2
C=C[C@H](C)[C@H](O)S.Cl	250 ± 2	89 ± 2
C/C(=C/O)C(C)Cl.S	263 ± 2	75 ± 2
C/C(=C\S)C(C)Cl.O	300 ± 2	48 ± 2
CCC(C)Cl.O=CS	370 ± 2	35 ± 2

---

C=CC(=O)CBr.CNNCO
C=CC(O)(CBr)N(C)NCO	135 ± 3	-34 ± 3
C=CC(O)(CBr)N(CO)NC	140 ± 3	-41 ± 3
C=CC(O)(CBr)OCNNC	164 ± 3	-23 ± 3
C=CC(O)(CBr)CNNCO	258 ± 3	-55 ± 3

---

COCC/[O+]=C(/C)O[B-](F)(F)F
COCCOC(C)(F)OB(F)F	134 ± 4	89 ± 4
C=COC.CC(=[OH+])O[B-](F)(F)F	258 ± 4	38 ± 4

---

CC(N)(S)/C(Cl)=C/Cl
CC([NH3+])([S-])/C(Cl)=C/Cl	124 ± 2	75 ± 2
CC(=N)/C(Cl)=C/Cl.S	169 ± 2	51 ± 2
C[C@]1(N)S[C@]1(Cl)CCl	248 ± 9	-28 ± 2
CC(N)=S.Cl/C=C\Cl	271 ± 3	27 ± 2
C[C@]1(S)N[C@]1(Cl)CCl	345 ± 2	45 ± 2

---

S=C1N[C@]2(CO2)[C@H](Br)O1
OCC1=NC(=S)OC1Br	178 ± 3	-35 ± 3
SC1=N[C@]2(CO2)[C@H](Br)O1	180 ± 3	33 ± 3
O=C[C@@H]1NC(=S)O[C@H]1Br	196 ± 3	-67 ± 3
O=CC1(NC(=S)Br)CO1	208 ± 3	53 ± 3
OCc1[nH]c(=S)oc1Br	230 ± 3	-50 ± 3
O=C1CNC(=S)OC1Br	261 ± 3	-72 ± 3
N=C1COC(=S)OC1Br	353 ± 3	3 ± 3

---

CC#CC(C)O.N/C(O)=C\SP
CC#C[C@H](C)O[C@@](N)(O)CSP	160 ± 4	-76 ± 4